Isomers by computed energy, kcal/mol (gas phase, no zero-point energy; best shapes found)

| isomer | energy |
|---|---|
| O=CC(=S)S | 0.0 |
| S[C-]1C2O[S+]12 | 34.8 ± 0.3 |
| S=C/C=[O+]\[S-] | 52.5 ± 2.0 |

---

| isomer | energy |
|---|---|
| C=CCCNC(=O)CCCO | 0.0 |
| O=C(CCCO)NCC1CC1 | 3.9 ± 0.8 |
| CCC1CN1C(=O)CCCO | 13.2 ± 0.8 |
| OC1(NCC2CC2)CCCO1 | 16.6 ± 0.8 |

---

| isomer | energy |
|---|---|
| C[Si](C)(C)n1ccc(=O)[nH]c1=O | 0.0 |
| C[Si](C)(C)c1cc(=O)[nH]c(=O)[nH]1 | 15.2 ± 0.8 |
| C[Si](C)(C)c1cc(=O)[nH]c(O)n1 | 27.4 ± 0.8 |
| C[Si](C)(C)c1cc(=O)nc(O)[nH]1 | 33.0 ± 0.8 |
| C[Si](C)(C)/C(=C/C(=N)O)N=C=O | 52.1 ± 0.8 |
| C[Si](C)(C)C1=CC(=O)[NH2+]C([O-])=N1 | 62.2 ± 0.8 |

---

| isomer | energy |
|---|---|
| CC1CCN=C(CB(O)O)O1 | 0.0 |
| C=CCCNC(=O)CB(O)O | 2.9 ± 0.8 |
| OB(O)CC1=NCCCCO1 | 12.4 ± 0.8 |
| C=CCC[NH2+]C(=O)C=[B-](O)O | 35.0 ± 0.8 |